Computed barriers and reaction energies (gas phase, no zero-point energy; products apart; ±0.6 kcal/mol)

C=C[C@@H](N)[C@@H](C)[C@H:1]([OH:2])[Cl:3] → C=C[C@@H](N)[C@@H](C)[CH:1]=[O:2].[ClH:3] (loss of hydrogen chloride): broken C1–Cl3, O2–H4; formed Cl3–H4; barrier 37.8 kcal/mol, ΔE 16.6 kcal/mol

N[C@H:2](C=[CH2:1])[C@H:3]([C@H](O)Cl)[CH3:4] → N/[CH:2]=C/[CH3:1].OC(Cl)[CH:3]=[CH2:4] (fragmentation): broken C2–C3, C4–H5; formed C1–H5; barrier 59.1 kcal/mol, ΔE 26.6 kcal/mol

C=[CH:1][C@H]([C@@H](C)[C@H](O)Cl)[NH2:2] → C=[C-:1][C@H]([C@@H](C)[C@H](O)Cl)[NH3+:2] ([1,3] hydrogen shift): broken C1–H3; formed N2–H3; barrier 80.5 kcal/mol, ΔE 69.9 kcal/mol

C=C[C@@H](N)[C@@H:1](C)[C@@H:2](Cl)[OH:3] → C=CC(N)[CH2:1]C.Cl[CH:2]=[O:3] (fragmentation): broken C1–C2, O3–H4; formed C1–H4; barrier 97.8 kcal/mol, ΔE 16.9 kcal/mol

N[C@@H]([C@H]([C@H](O)Cl)[CH3:3])[CH:2]=[CH2:1] → N[C@H]1[C@H]([C@H](O)Cl)[CH2:3][CH2:1][CH2:2]1 (rearrangement): broken C3–H4; formed C1–C3, C2–H4; barrier 103.4 kcal/mol, ΔE -16.8 kcal/mol